Computed reactions and barriers (electronic energies, gas phase; products apart; closed-shell steps only)

C=[C:1](OC)[CH:2](C)/N=C\[CH3:3] → C/[CH:2]=N\C=[CH2:3].C=[CH:1]OC (fragmentation): broken C1–C2, C3–H4; formed C1–H4; barrier 73.7 ± 0.6 kcal/mol, reaction energy 26.0 ± 0.6 kcal/mol

C=[C:1]=C(N)C(C=O)=[C:2]=CO → C=[C:1]1C(N)=C(C=O)/[C:2]1=C/O (ring closure (ring of 4)): formed C1–C2; barrier 19.1 ± 0.7 kcal/mol, reaction energy -30.2 ± 0.7 kcal/mol

C=[C:1]=C(C(=C=CO)[CH:3]=[O:4])[NH2:2] → C=[C:1]1C(=[NH:2])C(=C=CO)[CH:3]1[OH:4] (rearrangement): broken N2–H5; formed C1–C3, O4–H5; barrier 59.7 ± 0.7 kcal/mol, reaction energy -0.8 ± 0.7 kcal/mol

CC1(C)O[P:1]1[CH2:2]C=[O:3] → CC1(C)O[P:1]1[O:3]C=[CH2:2] ([1,3] shift of a group): broken P1–C2; formed P1–O3; barrier 33.1 ± 0.6 kcal/mol, reaction energy -6.0 ± 0.6 kcal/mol

C[C:1]1(C)O[P:2]1C[CH:3]=[O:4] → C[C:1]1(C)O[P:2]2C[CH:3]2[O:4]1 (rearrangement): broken C1–P2; formed C1–O4, P2–C3; barrier 39.8 ± 2.1 kcal/mol, reaction energy -7.0 ± 0.6 kcal/mol

CC1(C)[O:1][P:2]1[CH2:3]C=O → CC(C)([OH:1])/[P:2]=[CH:3]/C=O (rearrangement): broken O1–P2, C3–H4; formed O1–H4; barrier 48.4 ± 0.6 kcal/mol, reaction energy 9.0 ± 0.6 kcal/mol

C[C:2]1([CH3:1])P(CC=O)[O:3]1 → C[C:2](P(CC=O)[OH:3])=[CH2:1] (rearrangement): broken C1–H4, C2–O3; formed O3–H4; barrier 52.4 ± 0.6 kcal/mol, reaction energy -10.9 ± 0.6 kcal/mol

CC1(C)OP1[CH2:1]C=[O:2] → CC1(C)OP1/[CH:1]=C\[OH:2] ([1,3] hydrogen shift): broken C1–H3; formed O2–H3; barrier 60.6 ± 0.6 kcal/mol, reaction energy 4.7 ± 0.6 kcal/mol

C/C(N)=C(/[OH:1])[N:2](C)C → C/C(N)=C(/[O-:1])[NH+:2](C)C ([1,3] hydrogen shift): broken O1–H3; formed N2–H3; barrier 34.7 ± 0.6 kcal/mol, reaction energy 18.9 ± 0.6 kcal/mol

CN(C)/C(O)=C(\[CH3:1])[NH2:2] → CN(C)[C-](O)C(=[CH2:1])[NH3+:2] ([1,3] hydrogen shift): broken C1–H3; formed N2–H3; barrier 75.5 ± 0.6 kcal/mol, reaction energy 63.5 ± 0.6 kcal/mol

C[C:1]1(C)N=C[CH2:2][CH2:3][O:4]1 → C[C:1](C)=NC=[CH2:2].[CH2:3]=[O:4] (retro-[4+2] cycloaddition): broken C1–O4, C2–C3; barrier 53.8 ± 0.6 kcal/mol, reaction energy 34.4 ± 0.6 kcal/mol

C[C:1]1([CH3:2])N=CCC[O:3]1 → C[C:1](/N=C\CC[OH:3])=[CH2:2] (rearrangement): broken C1–O3, C2–H4; formed O3–H4; barrier 64.9 ± 0.6 kcal/mol, reaction energy 19.0 ± 0.6 kcal/mol

C[C:1]1(C)N=C[CH2:2]C[O:3]1 → C[C:1](C)=N/C=[CH:2]\C[OH:3] (rearrangement): broken C1–O3, C2–H4; formed O3–H4; barrier 68.2 ± 0.6 kcal/mol, reaction energy 12.4 ± 0.6 kcal/mol

C[C:2]1([CH3:1])N=C[CH2:3]CO1 → C[C:2]1=NC=[CH:3]CO1.[CH4:1] (loss of methane): broken C1–C2, C3–H4; formed C1–H4; barrier 74.0 ± 0.6 kcal/mol, reaction energy 12.8 ± 0.6 kcal/mol

C[C:1]1(C)N=[CH:2]C[CH2:3][O:4]1 → C[C:1](C)=N[CH2:2]C[CH:3]=[O:4] (rearrangement): broken C1–O4, C3–H5; formed C2–H5; barrier 76.9 ± 0.6 kcal/mol, reaction energy 5.5 ± 0.6 kcal/mol

C[SiH2]OB[CH:1]([CH3:2])[Cl:3] → C[SiH2]OB[CH:1]=[CH2:2].[ClH:3] (loss of hydrogen chloride): broken C1–Cl3, C2–H4; formed Cl3–H4; barrier 46.5 ± 0.5 kcal/mol, reaction energy 16.5 ± 0.5 kcal/mol

C[SiH2]O[BH:1][CH:2](Cl)[CH3:3] → C[SiH2]O[BH2:1].Cl[CH:2]=[CH2:3] (fragmentation): broken B1–C2, C3–H4; formed B1–H4; barrier 51.1 ± 0.5 kcal/mol, reaction energy 36.7 ± 0.5 kcal/mol

C[SiH2]O[BH:1][CH:2](C)[Cl:3] → C[SiH2]O[B:1]([CH2:2]C)[Cl:3] (rearrangement): broken B1–H4, C2–Cl3; formed B1–Cl3, C2–H4; barrier 59.6 ± 0.5 kcal/mol, reaction energy -37.2 ± 0.5 kcal/mol

CC[CH:1]1C[C:2](F)=C[S:3]1 → CC[C@H:1]1C[C@:2]1(F)C=[S:3] ([1,3] shift of a group): broken C1–S3; formed C1–C2; barrier 63.0 ± 2.1 kcal/mol, reaction energy 21.8 ± 0.6 kcal/mol

C[CH2:1][CH:2]1C[C:3](F)=C[S:4]1 → C/[CH:1]=[CH:2]/C[CH:3](F)C=[S:4] (rearrangement): broken C1–H5, C2–S4; formed C3–H5; barrier 68.4 ± 2.1 kcal/mol, reaction energy 17.5 ± 0.6 kcal/mol

C[CH2:1][CH:2]1C[C:3](F)=C[S:4]1 → C/[CH:1]=[CH:2]\C[CH:3](F)C=[S:4] (rearrangement): broken C1–H5, C2–S4; formed C3–H5; barrier 70.3 ± 2.1 kcal/mol, reaction energy 18.5 ± 0.6 kcal/mol

CC[CH:1]1[CH2:2]C(F)=C[S:3]1 → CC[CH2:1]/[CH:2]=C(/F)C=[S:3] (rearrangement): broken C1–S3, C2–H4; formed C1–H4; barrier 72.2 ± 0.6 kcal/mol, reaction energy 14.9 ± 0.6 kcal/mol

CC[CH:1]1[CH2:2][C:3](F)=C[S:4]1 → CC/[CH:1]=[CH:2]/[CH:3](F)C=[S:4] (rearrangement): broken C1–S4, C2–H5; formed C3–H5; barrier 77.3 ± 0.6 kcal/mol, reaction energy 19.1 ± 0.6 kcal/mol

CC[CH:1]1[CH2:2][C:3](F)=C[S:4]1 → CC/[CH:1]=[CH:2]\[CH:3](F)C=[S:4] (rearrangement): broken C1–S4, C2–H5; formed C3–H5; barrier 81.8 ± 0.6 kcal/mol, reaction energy 20.0 ± 0.6 kcal/mol

O=[C:1]1[S:2][CH:3]2C=N[N:4]1C2 → C1=[CH:3]C[N:4]=N1.O=[C:1]=[S:2] (retro-[4+2] cycloaddition): broken C1–N4, S2–C3; barrier 30.2 ± 0.6 kcal/mol, reaction energy -8.7 ± 0.6 kcal/mol